Calculated relative energies of isomers, kJ/mol (gas phase, electronic energies; best shapes found; machine-learned potential, ±2 kJ/mol)

C=C(CC)NCCl  0
CC/C(C)=N\CCl  0
CC1(NCCl)CC1  41
C=C([CH-]C)[NH2+]CCl  274

ClC1=C(Br)CCS1  0
C=C(CBr)C(=S)Cl  43
C=C/C(Br)=C(\S)Cl  74
S=C=C(Br)CCCl  78
S=C(Cl)C1(Br)CC1  90
Cl[C@]12CC[C@@]1(Br)S2  94
ClC(SBr)=C1CC1  140
ClC1(Br)SC12CC2  141